Loss of water: 15 computed examples (electronic energies, gas phase; products apart; closed-shell steps only; machine-learned potential)

reaction energy in kJ/mol
- C=N/C=C/C(N)(O)CN → C=NC=C=C(N)CN.O: 137 ± 3
- CS/C=N/O → CSC#N.O: -117 ± 2
- [BH3-][S+]=C=NCCCO → O.[BH3-][S+]=C=NCC=C: 60 ± 2
- O[C@H]1N[C@@H](S)CO1 → O.SC1COC=N1: 31 ± 2
- C[SiH2]/C(C)=C(/CO)C(=N)S → C=C([SiH2]C)C(=C)C(=N)S.O: 34 ± 3
- N/C=N/O → N#CN.O: -106 ± 1
- O=C1CCC(O)C=C1Br → O.O=C1CCC=C=C1Br: 223 ± 3
- O/N=C/Cc1ccccc1 → N#CCc1ccccc1.O: -131 ± 3
- NCC(O)N(CO)C(O)O → NCC(O)N(C=O)CO.O: 0 ± 3
- CC(C)OC(Br)CO → C=C(Br)OC(C)C.O: 65 ± 2
- C=NO → C#N.O: -122 ± 1
- NC(=O)/C=N/O → N#CC(N)=O.O: -94 ± 2
- CC=C=C(O)CNCC → C=CC#CCNCC.O: 67 ± 3
- C=C[C@](N)(O)[C@](C)(F)Cl → C=CC(=N)C(C)(F)Cl.O: 54 ± 3
- O=CC1(O)CCC1 → O.O=CC1=CCC1: 79 ± 1